Computed activation energies (electronic energies, gas phase; relative to separate molecules; closed-shell steps only; from a machine-learned potential)

reaction, barrier (kJ/mol)
CC1=C(CN(C)C)CCC1 >> CN(C)C[C@H]1[C@H]2CC[C@@]12C  350 ± 9
C=CC(O)CCSC >> CCC(=O)CCSC  288 ± 2
C=CC(O)CCSC >> CSCC[C@H]1O[C@@H]1C  293 ± 2
C=CC(O)CCSC >> C=CC(O)C=C.CS  320 ± 3
C=CC(O)CCSC >> C=C.CSCCC=O  373 ± 2
C=CC(O)CCSC >> C=CC=O.CCSC  374 ± 2
C=CC(O)CCSC >> CS[C@H]1C[C@H](O)[C@@H]1C  396 ± 2
O=N[C@H]1OC[C@H]1Br >> C1=COC1.O=NBr  153 ± 2
O=N[C@H]1OC[C@H]1Br >> [O-][N+]1=COCC1Br  158 ± 2
O=N[C@H]1OC[C@H]1Br >> O=[N+]=CC(Br)C[O-]  204 ± 9
O=N[C@H]1OC[C@H]1Br >> O=N[C@H]1O[C@H]1CBr  223 ± 3
O=N[C@H]1OC[C@H]1Br >> O/N=C1/OCC1Br  254 ± 2
O=N[C@H]1OC[C@H]1Br >> O=N[C@H](Br)[C@@H]1CO1  273 ± 3
C[C@H]1N[C@@H](O)[C@@H]1SP >> C[C@@H](N)[C@H](C=O)SP  170 ± 2
C[C@H]1N[C@@H](O)[C@@H]1SP >> C[C@H]1N=C[C@@H]1SP.O  251 ± 2
C[C@H]1N[C@@H](O)[C@@H]1SP >> CC1NC=C1SP.O  265 ± 2
C[C@H]1N[C@@H](O)[C@@H]1SP >> C[C@H]1[NH2+][C@@H](O)[C-]1SP  292 ± 2
C[C@H]1N[C@@H](O)[C@@H]1SP >> C=C[C@@H](SP)[C@@H](N)O  315 ± 2
C[C@H]1N[C@@H](O)[C@@H]1SP >> CC(CSP)NC=O  324 ± 2
C/C(S)=C/P.NC1C/C1=C\Cl >> CC(=S)[C@H](P)[C@]1(CCl)C[C@H]1N  100 ± 3
C/C(S)=C/P.NC1C/C1=C\Cl >> C[C@](S)(C=P)[C@H](Cl)[C@H]1C[C@H]1N  102 ± 3
CB(O)C(C)=O.CC1=C2C[SiH]12 >> CC#CC/[SiH]=[O+]/C(C)=[B-](\C)O  45 ± 3
CB(O)C(C)=O.CC1=C2C[SiH]12 >> CB(O)[C@](C)(O)[C@@]1(C)C2=C[Si@H]21  140 ± 3
CB(O)C(C)=O.CC1=C2C[SiH]12 >> C=C(O[C@]12C[Si@@H]1[C@H]2C)B(C)O  192 ± 3
C=CC(=O)OCc1ccco1 >> C=CC(=O)OC1C=COC1=C  206 ± 2
C=CC(=O)OCc1ccco1 >> O=C1CCC2C=COC2=CO1  260 ± 2
C=CC(=O)OCc1ccco1 >> O=C1OC[C@]23C=C[C@H](O2)[C@H]1C3  305 ± 2
C=CC(=O)OCc1ccco1 >> C=C=C(O)OCc1ccco1  325 ± 2
C=CC(=O)OCc1ccco1 >> C=C=C=O.OCc1ccco1  353 ± 2
C=CC(=O)OCc1ccco1 >> C=CC(=O)OC=C=C/C=C\O  357 ± 2
O=C1[C@H]2[C@@H](F)O[C@@]12Cl >> FC1C=C(Cl)O1.[C-]#[O+]  118 ± 2
O=C1[C@H]2[C@@H](F)O[C@@]12Cl >> O=C1C=C1Cl.O=CF  209 ± 2